Computed reactions, easiest found (gas phase, no zero-point energy; reactants and products apart; closed-shell steps only; from a machine-learned potential)

Start: C=NC(=C)/C=N\C
1. C=N/C=C(\C)N=C; barrier 145 ± 2 kJ/mol, reaction energy -27 ± 2 kJ/mol  ([1,5] hydrogen shift)
2. C/N=C\C1=NCC1; barrier 153 ± 2 kJ/mol, reaction energy 3 ± 2 kJ/mol  (ring closure (ring of 4))
3. C=NC1C/C1=N/C; barrier 206 ± 9 kJ/mol, reaction energy 74 ± 2 kJ/mol
4. C/N=C1/C/C1=N\C; barrier 240 ± 2 kJ/mol, reaction energy 108 ± 2 kJ/mol
5. C=NC1=CN(C)C1; barrier 241 ± 2 kJ/mol, reaction energy 55 ± 2 kJ/mol  (ring closure (ring of 4))
6. C#N.C=C=CNC; barrier 251 ± 2 kJ/mol, reaction energy 76 ± 2 kJ/mol  (loss of hydrogen cyanide)

Start: C=NC(CC)[SiH2]CC
1. C=C.CC[SiH2]/C=N/C; barrier 237 ± 3 kJ/mol, reaction energy 111 ± 2 kJ/mol  (loss of ethylene)
2. CC[C@@H]1N(C)[Si@@H]1CC; barrier 264 ± 2 kJ/mol, reaction energy 12 ± 2 kJ/mol
3. C/C=C/[SiH2]CC.C=N; barrier 279 ± 2 kJ/mol, reaction energy 77 ± 2 kJ/mol
4. C=N[SiH](CC)CCC; barrier 320 ± 2 kJ/mol, reaction energy -93 ± 2 kJ/mol
5. C#[N+][CH-][SiH2]CC.CC; barrier 354 ± 2 kJ/mol, reaction energy 187 ± 2 kJ/mol  (loss of ethane)

Start: C[C@@]1(O)O[C@@H]2C[C@@H](F)[C@@H]2S1
1. CC(=O)O[C@@H]1C[C@@H](F)[C@@H]1S; barrier 152 ± 3 kJ/mol, reaction energy -24 ± 3 kJ/mol
2. CC(=O)S[C@@H]1[C@H](O)C[C@H]1F; barrier 181 ± 3 kJ/mol, reaction energy -9 ± 3 kJ/mol
3. C=C(O)O[C@@H]1C[C@@H](F)[C@@H]1S; barrier 253 ± 3 kJ/mol, reaction energy 96 ± 3 kJ/mol
4. C=C1O[C@@H]2C[C@@H](F)[C@@H]2S1.O; barrier 260 ± 3 kJ/mol, reaction energy 77 ± 3 kJ/mol  (loss of water)
5. C.O=C1O[C@@H]2C[C@@H](F)[C@@H]2S1; barrier 349 ± 3 kJ/mol, reaction energy -14 ± 3 kJ/mol  (loss of methane)

Start: C=C=NC(=O)C=O
1. C=CN=C=O.[C-]#[O+]; barrier 117 ± 2 kJ/mol, reaction energy -109 ± 2 kJ/mol  (loss of carbon monoxide)
2. C#C/N=C(\O)C=O; barrier 156 ± 2 kJ/mol, reaction energy 45 ± 2 kJ/mol  ([1,5] hydrogen shift)
3. N#CCOC=C=O; barrier 166 ± 2 kJ/mol, reaction energy 35 ± 2 kJ/mol  ([3,3] sigmatropic shift)
4. N#CCC(=O)C=O; barrier 184 ± 2 kJ/mol, reaction energy -93 ± 2 kJ/mol  ([1,3] shift of a group)

Start: O=C1O[B-]2(C#[O+])OC2S1
1. O=[B-]1C=[S+]C(=O)O1.[C-]#[O+]; barrier 72 ± 3 kJ/mol, reaction energy 25 ± 3 kJ/mol  (loss of carbon monoxide)
2. O=CB1OC(=O)S1.[C-]#[O+]; barrier 213 ± 3 kJ/mol, reaction energy 12 ± 3 kJ/mol  (loss of carbon monoxide)

Start: C=NC1C(C)=C1O
1. CC1=C(O)CN=C1; barrier 120 ± 2 kJ/mol, reaction energy -232 ± 2 kJ/mol  ([1,3] shift of a group)
2. C/N=C/C(C)=C=O; barrier 157 ± 2 kJ/mol, reaction energy -177 ± 2 kJ/mol
3. C#N.CC1C=C1O; barrier 196 ± 2 kJ/mol, reaction energy 37 ± 2 kJ/mol  (loss of hydrogen cyanide)
4. C#N.CC1=CC1O; barrier 205 ± 2 kJ/mol, reaction energy 16 ± 2 kJ/mol  (loss of hydrogen cyanide)

Start: CC1NOC1=N.CO/C=C\N=S
1. CO[C@@H](/C=N\S)/N=C1\ON[C@H]1C; barrier 75 ± 9 kJ/mol, reaction energy -113 ± 9 kJ/mol  (addition)
2. COC=C=NSN[C@@H]1ON[C@@H]1C; barrier 190 ± 9 kJ/mol, reaction energy 3 ± 9 kJ/mol  (addition)

Start: C[C@@H]1[C@H](O)CC[C@]1(C)O
1. C[C@@H]1C=CC[C@]1(C)O.O; barrier 289 ± 2 kJ/mol, reaction energy 62 ± 2 kJ/mol  (loss of water)
2. C=C1CC[C@@H](O)[C@H]1C.O; barrier 301 ± 2 kJ/mol, reaction energy 71 ± 2 kJ/mol  (loss of water)
3. CC[C@@H](O)[C@@H](C)C(C)=O; barrier 335 ± 2 kJ/mol, reaction energy 11 ± 2 kJ/mol
4. CCC(O)CCC(C)=O; barrier 356 ± 2 kJ/mol, reaction energy 15 ± 2 kJ/mol
5. CCC(C)(O)CCC=O; barrier 365 ± 2 kJ/mol, reaction energy 38 ± 2 kJ/mol
6. C.C[C@H]1C(=O)CC[C@H]1O; barrier 369 ± 2 kJ/mol, reaction energy 33 ± 2 kJ/mol  (loss of methane)
7. CC[C@](C)(O)[C@H](C)C=O; barrier 371 ± 2 kJ/mol, reaction energy 36 ± 2 kJ/mol
8. CCC(O)/C(C)=C(/C)O; barrier 464 ± 2 kJ/mol, reaction energy 53 ± 2 kJ/mol

Start: C#COCCO.C=C(O)C#CN
1. C=C(O)C(=C=N)C(=C)OCCO; barrier 120 ± 4 kJ/mol, reaction energy -254 ± 4 kJ/mol  (addition)
2. NC1=C=C(O)CC(OCCO)=C1; barrier 120 ± 4 kJ/mol, reaction energy -279 ± 4 kJ/mol  ([4+2] cycloaddition)
3. C=C(O)C#CNCCO.C=C=O; barrier 142 ± 4 kJ/mol, reaction energy -151 ± 4 kJ/mol

Start: CC[Si@@H](N)[C@](O)(CF)[C@H](N)O
1. CC[Si@@H](N)[C@@](O)(C=O)CF.N; barrier 159 ± 3 kJ/mol, reaction energy 47 ± 3 kJ/mol  (loss of ammonia)
2. CC[Si@@H](N)[C@@](O)(C=N)CF.O; barrier 201 ± 3 kJ/mol, reaction energy 55 ± 3 kJ/mol  (loss of water)
3. CC[Si@@H](N)/C(=C/F)[C@H](N)O.O; barrier 311 ± 3 kJ/mol, reaction energy 46 ± 3 kJ/mol  (loss of water)
4. CC[SiH](N)/C(CF)=C(/N)O.O; barrier 328 ± 3 kJ/mol, reaction energy 21 ± 3 kJ/mol  (loss of water)
5. CC[Si@@H](N)C(=O)[C@H](N)O.CF; barrier 371 ± 9 kJ/mol, reaction energy 71 ± 3 kJ/mol  (loss of fluoromethane)

Start: C=C1CC(C)(OC)CN1
1. C=C(C)NCC(=C)OC; barrier 290 ± 3 kJ/mol, reaction energy 54 ± 3 kJ/mol
2. C=C1CNC(=C)C1.CO; barrier 302 ± 3 kJ/mol, reaction energy 84 ± 3 kJ/mol  (loss of methanol)
3. [CH-]=C1CC(C)(OC)C[NH2+]1; barrier 328 ± 3 kJ/mol, reaction energy 285 ± 3 kJ/mol  ([1,3] hydrogen shift)

Start: CCC1=C(C)C(C)C1=C=N
1. C/C=C(\C)C(=C=C=N)CC; barrier 158 ± 3 kJ/mol, reaction energy 19 ± 3 kJ/mol  (ring opening)
2. CCC1=C(C)[C@@H](C)[C@@]12C=N2; barrier 261 ± 3 kJ/mol, reaction energy 67 ± 3 kJ/mol
3. CCC1=C(C)C(C)=C1C=N; barrier 308 ± 3 kJ/mol, reaction energy 75 ± 3 kJ/mol  ([1,3] hydrogen shift)